Computed reactions and their energies (electronic energies, gas phase; products apart; from a machine-learned potential, ±2 kJ/mol)

**CC(C)OC(=S)CS**
  CC(C)OC1(S)CS1   ΔE 63 kJ/mol
  C=CC.O=C(S)CS   ΔE 77 kJ/mol
  CC(C)SC(=O)CS   ΔE -38 kJ/mol
  CC(C)O.S=C1CS1   ΔE 131 kJ/mol
  CC(C)O.S=C=CS   ΔE 150 kJ/mol
**N[C@]1(O)O[C@H]1O**
  N=C(O)C(O)O   ΔE -72 kJ/mol
  NC(O)(O)C=O   ΔE -68 kJ/mol